Isomers by computed energy, kJ/mol (gas phase, electronic energies; best shapes found; ±2 kJ/mol)

CN=C=NC  0
CNC1=NC1  76
C/N=C1\CN1  100
CC1=NN1C  165
CNC1=CN1  236

---

C=NC/C(C)=C\C(O)F  0
C=C(/C=C\F)CNCO  31
C=NC(C)(/C=C\F)CO  39
CC1(/C=C\F)CN1CO  79
CC(=C=CF)CNCO  94